Isomers, calculated energies in kJ/mol (electronic energies, gas phase; best shapes found; ±1.7 kJ/mol)

C=CCC(C=O)C(=O)OC  0
C=CCO/C=C/C(=O)OC  47
C=CCOCC1COC1=O  70